[R]C#C with hydroxylamine (addition): calculated barriers for 8 substituents R (gas phase, electronic energies; relative to separate molecules; closed-shell steps only; lowest routes found)

R = cyano: C#CC#N.NO → N#C/C=C/ON

R,barrier / kcal/mol,reaction energy / kcal/mol
mercapto,41.9 ± 0.4,-31.8 ± 0.4
methyl,52.6 ± 0.4,-28.5 ± 0.3
fluoromethyl,44.2 ± 0.4,-34.2 ± 0.4
2-hydroxyethyl,52.8 ± 0.5,-29.2 ± 0.5
chloromethyl,48.0 ± 0.4,-33.4 ± 0.4
benzyl,50.1 ± 0.8,-29.9 ± 0.8
cyano,40.6 ± 0.4,-37.1 ± 0.4
H,48.4 ± 0.3,-33.0 ± 0.3